Computed activation energies (gas phase, electronic energies; relative to separate molecules; machine-learned potential)

product, barrier (kJ/mol)

# C=C[C@]1([C@@](C)(F)N(N)[SiH3])NP1
C=C[C-]([NH+]=P)C(C)(F)N(N)[SiH3]	100 ± 3
C=CC(=[PH]=N)C(C)(F)N(N)[SiH3]	195 ± 9


# C=COC=C.CCCS
C=COC(C)SCCC	162 ± 3
C=COCCSCCC	230 ± 3


# C/C=C1/N=NC1C
CC=C=CC.N#N	120 ± 9
CC=C=N/N=C/C	162 ± 2
CCC1=NN=C1C	350 ± 3
C=CC1=NNC1C	354 ± 2